Calculated reactions, lowest barriers found (gas phase, no zero-point energy; relative to separate molecules; from a machine-learned potential, ±0.7 kcal/mol)

CCC(Cl)=C=O.CSC=S

| product | barrier (kcal/mol) | reaction energy (kcal/mol) | kind |
|---|---|---|---|
| CC[C@]1(Cl)C(=O)S[C@H]1SC | 16.3 | -37.9 | [2+2] cycloaddition |
| C/C=C(\Cl)C(=O)C(S)SC | 27.7 | -25.3 | addition |